Computed reactions and their energies (gas phase, electronic energies; relative to the pair in contact; products in contact; closed-shell steps only; ±0.6 kcal/mol)

reaction, reaction energy (kcal/mol)
C=CCCC(=O)O.[Br-]>>CC(Br)CCC(=O)[O-]  9.6
C=CCCC(=O)O.[Br-]>>C=CCC.O=C=O.[Br-]  -4.9
C=CCCC(=O)O.[Br-]>>C=C([O-])O.C=CCBr  58.0
C=CCCC(=O)O.[Br-]>>C=CCCBr.O=[C-]O  68.1
COc1ccc(CC(=O)O)cc1.[Br-]>>CBr.O=C(O)Cc1ccc([O-])cc1  23.6
COc1ccc(CC(=O)O)cc1.[Br-]>>C=C([O-])O.COc1ccc(Br)cc1  52.2
O=C(O)CCCO.[Cl-]>>Cl.[O-]/C(O)=C\CCO  46.2
O=C(O)CCCO.[Cl-]>>O=[C-]O.OCCCCl  63.9
COCCC(=O)O.[Cl-]>>CCOC.O=C=O.[Cl-]  9.0
COCCC(=O)O.[Cl-]>>CCl.O=C(O)CC[O-]  52.9